Computed reactions, easiest found (gas phase, no zero-point energy; reactants and products apart; closed-shell steps only)

{"reactant": "C=N[C@H](Cl)[C@@H](C)F", "reactions_kcal_mol": [{"product": "CC(F)/C=N/CCl", "reaction_energy": 1.7, "barrier": 50.4, "error": 0.5, "type": "[1,3] shift of a group"}, {"product": "C=N[C@@H](F)[C@H](C)Cl", "reaction_energy": -1.8, "barrier": 60.9, "error": 0.5}, {"product": "C/N=C/Cl.C=CF", "reaction_energy": 27.5, "barrier": 64.6, "error": 0.5}, {"product": "C=CC(Cl)N=C.F", "reaction_energy": 17.1, "barrier": 67.6, "error": 0.5, "type": "loss of hydrogen fluoride"}, {"product": "C=N/C(Cl)=C/C.F", "reaction_energy": 10.8, "barrier": 68.2, "error": 0.5, "type": "loss of hydrogen fluoride"}, {"product": "C=NCC(C)(F)Cl", "reaction_energy": -0.9, "barrier": 70.9, "error": 0.5}]}

* * *

{"reactant": "N[C@H]1CC[C@@H]2C[C@@]21O", "reactions_kcal_mol": [{"product": "NC1CCCCC1=O", "reaction_energy": -24.1, "barrier": 66.0, "error": 0.6}, {"product": "C[C@H]1CC[C@H](N)C1=O", "reaction_energy": -21.3, "barrier": 71.0, "error": 0.6}, {"product": "N.O[C@@]12C=CC[C@@H]1C2", "reaction_energy": 16.8, "barrier": 79.3, "error": 0.6, "type": "loss of ammonia"}, {"product": "N[C@H]1CC[C@@H]2C=C12.O", "reaction_energy": 55.1, "barrier": 89.6, "error": 0.6, "type": "loss of water"}, {"product": "NCCCC1CC1=O", "reaction_energy": 23.9, "barrier": 96.0, "error": 0.6}, {"product": "CC[C@@H]1C[C@]1(O)C=N", "reaction_energy": 9.6, "barrier": 97.9, "error": 0.6}]}

* * *

{"reactant": "C=C1CC(N)=N1.O=C1C/C1=C\\Cl", "reactions_kcal_mol": [{"product": "C=C1CC(=N)N1C1(O)C/C1=C\\Cl", "reaction_energy": -26.8, "barrier": -2.3, "error": 0.9, "type": "addition"}, {"product": "C=C1CC(N)=N1.OC1=CC/1=C\\Cl", "reaction_energy": 13.8, "barrier": 17.4, "error": 0.9, "type": "hydrogen shift, carried by another molecule"}, {"product": "N=C1CC(CC(Cl)C2=C(O)C2)=N1", "reaction_energy": -15.4, "barrier": 21.3, "error": 0.9, "type": "addition"}, {"product": "C=C1C=C(N)N1C1(CCl)CC1=O", "reaction_energy": -16.8, "barrier": 34.3, "error": 0.9, "type": "addition"}]}

* * *

{"reactant": "C=C1CC=C(N)SCO1", "reactions_kcal_mol": [{"product": "C[C@]12C[C@H]1C(=N)SCO2", "reaction_energy": 0.2, "barrier": 60.0, "error": 0.6}, {"product": "C=C1CCC(=N)SCO1", "reaction_energy": -3.2, "barrier": 60.2, "error": 0.6, "type": "[1,3] hydrogen shift"}, {"product": "N[C@]12C[C@@]3(C[C@@H]31)OCS2", "reaction_energy": 41.2, "barrier": 63.8, "error": 0.7}, {"product": "C=C(CC=C=N)OCS", "reaction_energy": 23.0, "barrier": 68.4, "error": 0.6}, {"product": "C=C1C[C-]=C([NH3+])SCO1", "reaction_energy": 63.7, "barrier": 69.4, "error": 0.6, "type": "[1,3] hydrogen shift"}, {"product": "C=C1CC1C(N)=S.C=O", "reaction_energy": 30.7, "barrier": 73.9, "error": 0.6, "type": "loss of formaldehyde"}, {"product": "C=C=C/C=C(/N)SCO", "reaction_energy": 19.8, "barrier": 79.8, "error": 0.7}]}

* * *

{"reactant": "CC1CCC(N=O)=C=C1N", "reactions_kcal_mol": [{"product": "CC1CCC(N=O)=CC1=N", "reaction_energy": -39.9, "barrier": 27.7, "error": 0.7, "type": "[1,3] hydrogen shift"}, {"product": "C/C=C\\CC(=C=CN)N=O", "reaction_energy": 4.6, "barrier": 63.8, "error": 0.7}, {"product": "N[C@]12C=C(N=O)CC[C@H]1C2", "reaction_energy": -21.5, "barrier": 66.7, "error": 2.2}]}

* * *

{"reactant": "C1=NO[C@H]2C[C@@H]12.SC1=C(Cl)C1", "reactions_kcal_mol": [{"product": "ClC1=C(S[C@@H]2NO[C@H]3C[C@@H]23)C1", "reaction_energy": -7.1, "barrier": 29.8, "error": 0.9, "type": "addition"}, {"product": "S[C@@]1(N2C[C@@H]3C[C@@H]3O2)C=C1Cl", "reaction_energy": -5.1, "barrier": 39.6, "error": 0.8, "type": "addition"}]}

* * *

{"reactant": "C#CC1(C(=N)ON)CO1", "reactions_kcal_mol": [{"product": "C=C=C1CO1.N#CON", "reaction_energy": 39.1, "barrier": 64.0, "error": 0.7}]}

* * *

{"reactant": "C=C1PNC1=O.O=C1C=NO1", "reactions_kcal_mol": [{"product": "C=C1[PH]2=NC12OC1(O)C=NO1", "reaction_energy": 11.9, "barrier": 23.0, "error": 0.8}]}